Loss of methanethiol, calculated (gas phase, electronic energies; products apart; closed-shell steps only; from a machine-learned potential)

(reaction energy, barrier; kJ/mol)
- CS[C@@H](O)[C@H](O)CC(=O)O → CS.O=CC(O)CC(=O)O: 68 ± 3, 212 ± 3
- CS[C@@H](O)[C@@H](O)CC(C)=O → CC(=O)CC(O)C=O.CS: 69 ± 3, 219 ± 3
- C=C(CC)/C(C)=C(/N)SC → C=C(CC)C(C)=C=N.CS: 100 ± 3, 275 ± 3
- CS[C@@H](O)[C@@H](O)CC(C)=O → CC(=O)C/C(O)=C\O.CS: 102 ± 3, 292 ± 3
- OCC(O)CS → CS.O=CCO: 66 ± 2, 361 ± 9